Loss of ethanol, calculated barrier and reaction energy (gas phase, no zero-point energy; products apart; closed-shell steps only; ±0.7 kcal/mol)

(barrier, reaction energy; kcal/mol)
- CCO[C@H](N)[C@@](C)(N)SC → CCO.CSC(C)(N)C=N: 60.2, +18.5
- CCOC(C)(F)/C(F)=C(/C)N → CC(=N)/C(F)=C(/C)F.CCO: 49.5, +21.4
- CCO[C@](C)(O)[C@@](C)(F)S → CC(=O)C(C)(F)S.CCO: 45.2, +13.4
- C=C(OCC)SC → C#CSC.CCO: 77.8, +33.5
- CCOC(C)(F)/C(F)=C(/C)N → CC(=N)/C(F)=C(\C)F.CCO: 46.5, +22.7
- CCOC(O)C(C)(C)F → CC(C)(F)C=O.CCO: 44.2, +15.8
- CCOC(C)(F)SCC → C=C(F)SCC.CCO: 75.8, +25.6
- CCON(C)[C@H](CC)[C@@H]1CN1 → CC/C(=N\C)C1CN1.CCO: 57.7, -22.5
- C=C(C)C(C)(OCC)C(=O)Cl → C=C(C)C(=C)C(=O)Cl.CCO: 68.7, +15.0